Calculated relative energies of isomers, kJ/mol (electronic energies, gas phase; best shapes found; ±3 kJ/mol)

C[C@@H]1C(=O)NC(=O)[C@H]1S < C[C@@H]1C(O)=NC(=O)[C@H]1S < C[C@@H]1C(=O)N=C(O)[C@H]1S < CC(CS)C(=O)N=C=O < CC1C(=O)NC(O)=C1S < C[C@@H]1C(=O)N[C@@]2(O)S[C@@H]12 < CCC(=O)NC(=O)C=S < CC(C(N)=O)C(S)=C=O < C=CC(=O)N/C(O)=C\S
0, 67, 70, 73, 76, 93, 111, 132, 149